Calculated relative energies of isomers, kJ/mol (electronic energies, gas phase; best shapes found)

| isomer | energy |
|---|---|
| CC/N=C/CBO[C@H]1N[C@H](O)O1 | 0 |
| BO[C@]1(C/C=N/CC)N[C@H](O)O1 | 26 ± 4 |
| CC/N=C/C[BH2-]OC1=[NH+]C(O)O1 | 89 ± 4 |

| isomer | energy |
|---|---|
| C[C@H](CN)[C@@]1(Cl)S[C@H]1C | 0 |
| C/C(CN)=C(/Cl)C(C)S | 11 ± 3 |
| C[C@H]1[C@@](C)(CN)[C@@]1(S)Cl | 48 ± 3 |
| C[C@H](S)[C@H](Cl)[C@@]1(C)CN1 | 53 ± 3 |

| isomer | energy |
|---|---|
| C=C1O/C(=C/C)C[N+]1=C | 0 |
| C=[N+](CC#CC)C(C)=O | 28 ± 3 |
| CC#CC1C/[N+]1=C(\C)O | 52 ± 3 |
| C=C=C1C[N+](=C)C1(C)O | 63 ± 3 |
| C=C=C(C)OC(C)=[N+]=C | 90 ± 3 |

| isomer | energy |
|---|---|
| C/C(=N\O)C(=O)C(C)C | 0 |
| C/C([NH+]=O)=C(\[O-])C(C)C | 41 ± 3 |
| CC(C)=C(O)/C(C)=N/O | 43 ± 3 |
| C[C]N(O)C(=O)C(C)C | 155 ± 3 |

| isomer | energy |
|---|---|
| C/N=C(\C)C(O)C=C=S | 0 |
| C=C(NC)C(O)C=C=S | 21 ± 3 |
| CNC(C)(O)C=C=C=S | 55 ± 3 |
| CN[C@]1(C)O[C@@H]1C=C=S | 61 ± 3 |

| isomer | energy |
|---|---|
| Fc1ccc(Cl)s1 | 0 |
| C#CS/C(F)=C/Cl | 216 ± 2 |
| FC1(Cl)C=C[C]S1 | 229 ± 2 |
| FC1=C(Cl)C[C]S1 | 231 ± 2 |
| FC1=[S+][C-]=CC1Cl | 319 ± 2 |

| isomer | energy |
|---|---|
| CC1=CC=CCCO1 | 0 |
| C=CC/C=C\C(C)=O | 21 ± 1 |
| C=C1C=CCCCO1 | 30 ± 1 |
| C=CC/C=C\C(=C)O | 67 ± 1 |
| C#C/C=C\CCCO | 133 ± 1 |
| C1=C2CC1CCCO2 | 194 ± 1 |

| isomer | energy |
|---|---|
| C[C@]12C=C[C@H](Br)[C@H]1S2 | 0 |
| SC1C=CC=C1CBr | 8 ± 2 |
| C=C1C=C[C@H](Br)[C@H]1S | 12 ± 2 |
| CC1=CC=C(Br)C1S | 12 ± 2 |
| Br[C@H]1CC=C2CS[C@@H]21 | 55 ± 2 |

| isomer | energy |
|---|---|
| CC(=S)NC1CNC(=N)C1 | 0 |
| CC(=S)NC(CN)CC#N | 19 ± 3 |
| C[C@]1(S)N=C=C[C@H](CN)N1 | 270 ± 3 |
| C/C([S-])=N/C(CN)CC#[NH+] | 284 ± 3 |

| isomer | energy |
|---|---|
| N[C@H]1S[C@]12C=CCC2 | 0 |
| N/C=C1\C=CC(S)C1 | 2 ± 2 |
| NC(S)C1=CCC=C1 | 9 ± 2 |
| NC(S)C1=CC=CC1 | 10 ± 2 |
| NC(S)C1C=CC=C1 | 20 ± 2 |
| [NH3+]C([S-])C1=CC=CC1 | 101 ± 2 |